Calculated reactions, lowest barriers found (gas phase, electronic energies; products apart; closed-shell steps only; machine-learned potential, ±0.02 eV)

Start: NOC(=O)C(O)CO
* C=O.NO/C(O)=C/O, reaction energy 2.14 eV; Ea = 2.23 eV  (loss of formaldehyde)
* NO[C@]1(O)OC[C@H]1O, reaction energy 0.88 eV; Ea = 2.45 eV
* NO.O=C1OCC1O, reaction energy 1.16 eV; Ea = 2.72 eV
* C=C(O)C(=O)ON.O, reaction energy 0.28 eV; Ea = 2.83 eV  (loss of water)
* NOC(=O)/C=C\O.O, reaction energy -0.02 eV; Ea = 3.39 eV  (loss of water)
* NO/C(O)=C(\O)CO, reaction energy 1.14 eV; Ea = 3.43 eV  ([1,3] hydrogen shift)
* CO.NOC(=O)C=O, reaction energy 1.12 eV; Ea = 4.57 eV  (loss of methanol)